Calculated barriers (gas phase, no zero-point energy; closed-shell steps only)

reactant: C#CC/C=[CH:3]\[S:2][CH:1](C=C)C1CCC1
product: C#CCC=[CH2:3].C=C[C:1](C1CCC1)=[S:2]
bonds: broken C1–H4, S2–C3; formed C3–H4
barrier: 76.6 ± 2.2 kcal/mol

reactant: C#CC/C=C\SC(C=C)[CH:1]1C[CH2:2][CH2:3]1
product: C#CC/C=C\SC(C=C)[C:1](C[CH3:2])=[CH2:3]
bonds: broken C1–H4, C2–C3; formed C2–H4
barrier: 83.3 ± 2.2 kcal/mol

reactant: C=C[CH:1](c1cccs1)[S:2]/C=C\S(C)(=O)=[O:3]
product: C=C[CH:1](c1cccs1)[O:3]S(C)(=O)=CC=[S:2]
bonds: broken C1–S2; formed C1–O3
barrier: 54.4 ± 1.1 kcal/mol

reactant: CP([C@@H]1CCC[C@H](Cl)C1)([CH3:1])=[O:2]
product: CP(C1CCCC(Cl)C1)(=[CH2:1])[OH:2]
bonds: broken C1–H3; formed O2–H3
barrier: 57.1 ± 0.8 kcal/mol

reactant: CP(C)([C@@H:1]1CCC[C@H](Cl)C1)=[O:2]
product: CP(C)(=[C:1]1CCCC(Cl)C1)[OH:2]
bonds: broken C1–H3; formed O2–H3
barrier: 58.8 ± 0.8 kcal/mol

reactant: C[P:2](=O)([C@@H:1]1CCC[C@H](Cl)C1)[CH3:3]
product: C/[P+:2]([O-])=[C:1]1/CCCC(Cl)C1.[CH4:3]
bonds: broken C1–H4, P2–C3; formed C3–H4
barrier: 100.0 ± 0.8 kcal/mol